Calculated reaction path (gas phase, electronic energies; machine-learned potential, ±0.9 kcal/mol)

N#CCOc1ccccc1.[CH2-]C#N → CC#N.N#C[CH-]Oc1ccccc1 (hydrogen transfer between molecules)

22
reactant, positions in Å
C 0.053 1.282 1.386
C 0.474 2.243 2.407
N 0.792 3.007 3.213
O 1.105 0.329 1.271
C 0.853 -0.745 0.472
C -0.341 -0.944 -0.216
C -0.483 -2.099 -0.985
C 0.536 -3.038 -1.078
C 1.728 -2.817 -0.389
C 1.889 -1.678 0.382
H -0.882 0.813 1.701
H -0.140 1.811 0.438
H -1.158 -0.233 -0.169
H -1.413 -2.249 -1.517
H 0.409 -3.928 -1.678
H 2.533 -3.537 -0.451
H 2.806 -1.487 0.923
C -1.456 2.839 -1.265
C -2.332 1.946 -0.664
N -2.967 1.133 -0.089
H -1.248 2.679 -2.316
H -1.522 3.871 -0.945

22
transition state, 8.8 kcal/mol above the reactant
C -0.011 1.300 1.540
C 0.495 2.421 2.278
N 0.848 3.405 2.794
O 1.108 0.432 1.247
C 0.848 -0.640 0.475
C -0.400 -0.938 -0.076
C -0.545 -2.080 -0.861
C 0.523 -2.935 -1.097
C 1.764 -2.636 -0.536
C 1.929 -1.501 0.243
H -0.752 0.759 2.136
H -0.609 1.814 0.363
H -1.245 -0.285 0.078
H -1.515 -2.287 -1.294
H 0.397 -3.819 -1.708
H 2.609 -3.290 -0.704
H 2.883 -1.256 0.686
C -1.214 2.339 -0.830
C -2.496 1.728 -0.961
N -3.511 1.151 -0.967
H -0.575 2.103 -1.680
H -1.296 3.416 -0.693

22
product, -2.1 kcal/mol relative to the reactant
C 0.025 1.028 2.069
C 0.388 2.372 1.873
N 0.589 3.500 1.609
O 1.129 0.148 1.701
C 0.880 -0.809 0.791
C -0.378 -1.094 0.254
C -0.516 -2.104 -0.692
C 0.578 -2.852 -1.113
C 1.829 -2.577 -0.564
C 1.983 -1.569 0.376
H -0.288 0.799 3.083
H -1.252 1.748 0.084
H -1.220 -0.508 0.593
H -1.496 -2.304 -1.106
H 0.461 -3.634 -1.852
H 2.694 -3.148 -0.875
H 2.951 -1.342 0.803
C -1.318 2.318 -0.846
C -2.548 2.015 -1.566
N -3.526 1.778 -2.137
H -0.460 2.059 -1.461
H -1.269 3.375 -0.598

Bond lengths, start to saddle to product (Å; atoms in order): C1–H12 1.10, 1.42, 2.47; H12–C18 2.39, 1.44, 1.09